[R]CN=C with phosphine (addition): computed barriers against R (gas phase, no zero-point energy; relative to separate molecules; lowest routes found; from a machine-learned potential)

R = carboxy: C=NCC(=O)O.P → O=C(O)CNCP

| R | barrier (eV) | reaction energy (eV) |
|---|---|---|
| cyclopropyl | 1.52 ± 0.02 | -0.80 ± 0.02 |
| H | 1.54 ± 0.02 | -0.81 ± 0.01 |
| allyl | 1.59 ± 0.02 | -0.81 ± 0.02 |
| propargyl | 1.60 ± 0.02 | -0.80 ± 0.02 |
| propynyl | 1.61 ± 0.02 | -0.79 ± 0.02 |
| methoxymethyl | 1.65 ± 0.02 | -0.79 ± 0.02 |
| carboxy | 1.69 ± 0.02 | -0.87 ± 0.02 |
| fluoro | 1.73 ± 0.02 | -0.97 ± 0.02 |